Calculated relative energies of isomers, kcal/mol (gas phase, no zero-point energy; best shapes found; from a machine-learned potential)

CC/C(C)=C(\C=O)CC < CO/C=C1/CCCC1C < C=C(C)/C(=C\OC)CC < COC1CCC1=C(C)C < C=C(C)C1(COC)CC1
0.0, 8.5 ± 0.4, 22.6 ± 0.4, 26.2 ± 0.4, 31.0 ± 0.4

---

CSC1=NCSC(N)=C1C < CSC1=NCSC(=N)C1C < CSC1=C(C)C(N)SC=N1 < C=N/C(SC)=C(/C)C(N)=S < CSC1=[NH+][CH-]SC(N)=C1C < CS/C(=N/CS)C(C)=C=N < CSC1=C(C)C(=N)[SH+]C[N-]1 < C=[S+]C1=C(C)C(N)SC[N-]1
0.0, 1.9 ± 0.7, 7.7 ± 0.7, 15.9 ± 0.7, 34.0 ± 0.7, 34.8 ± 0.7, 50.1 ± 0.7, 61.3 ± 2.1